Isomers by computed energy, kJ/mol (gas phase, electronic energies; best shapes found; machine-learned potential, ±3 kJ/mol)

O=C(C=S)C1CCC=N1 < O=C(C=S)/C=N\C1CC1 < O/C(C=S)=C\N=C1CC1 < OC(=C=NC1CC1)C=S < OC(=C=S)/C=N\C1CC1 < [O-]C(=C=NC1CC1)C=[SH+]
0, 127, 139, 145, 179, 223